Loss of bromide, calculated (gas phase, electronic energies; products in contact; closed-shell steps only; ±3 kJ/mol)

barrier, reaction energy in kJ/mol
C=C[C@]1(NC)C[C@@]1(C)Br → C=C/C(=[NH+]\C)C(=C)C.[Br-]: 90, -36
NCC(Br)CS → [Br-].[NH2+]=CCCS: 210, 28
O=[N+]([O-])N/C=C/Br → O=[n+]1[nH]cco1.[Br-]: 223, 173
C[C@H]1C[C@@](Br)(ON)CO1 → CC1C=C(ON)C[OH+]1.[Br-]: 313, 223